Easiest reactions found, calculated (electronic energies, gas phase; products apart; from a machine-learned potential)

**C=C(Br)CN1OC[C@H]2C[C@H]21**

| product | reaction energy (kcal/mol) | barrier (kcal/mol) | kind |
|---|---|---|---|
| C=C(Br)C/N=C/CCC=O | -45 ± 1 | 41 ± 1 |  |
| C=C(Br)CCC1C=NOC1 | -25 ± 1 | 49 ± 1 |  |
| C=C(Br)/C=N/[C@@H]1C[C@@H]1CO | -31 ± 1 | 54 ± 2 |  |
| C=C(Br)/C=N\[C@@H]1C[C@@H]1CO | -25 ± 1 | 58 ± 2 |  |
| Br.C#CCN1OC[C@H]2C[C@H]21 | 35 ± 1 | 69 ± 1 | loss of hydrogen bromide |
| Br.C=C=CN1OC[C@H]2C[C@H]21 | 32 ± 1 | 73 ± 1 | loss of hydrogen bromide |